Easiest reactions found, calculated (electronic energies, gas phase; products apart; closed-shell steps only)

Reactant: C1CC2=C(CC2)N1
Product: C=C1CCNC1=C
Barrier: 32.6 ± 0.5 kcal/mol
Reaction energy: -25.3 ± 0.5 kcal/mol

Reactant: C1CC2=C(CC2)N1
Product: C=[NH+][C-]1CCC1=C
Barrier: 60.9 ± 2.1 kcal/mol
Reaction energy: 22.2 ± 0.5 kcal/mol

Reactant: C1CC2=C(CC2)N1
Product: C1=NCCC12CC2
Barrier: 71.0 ± 2.1 kcal/mol
Reaction energy: -20.3 ± 0.5 kcal/mol

Reactant: C1CC2=C(CC2)N1
Product: C1C[C@]23C[C@@H]2[C@@H]3N1
Barrier: 76.3 ± 0.5 kcal/mol
Reaction energy: 57.6 ± 0.5 kcal/mol

Reactant: CC(P)C1(O)CNC1
Product: CC(P)=C1CNC1.O
Barrier: 73.6 ± 0.6 kcal/mol
Reaction energy: 14.0 ± 0.6 kcal/mol

Reactant: CC(P)C1(O)CNC1
Product: CNCC(=O)C(C)P
Barrier: 75.2 ± 0.6 kcal/mol
Reaction energy: -15.6 ± 0.6 kcal/mol

Reactant: CC(P)C1(O)CNC1
Product: CC(P)C1=CNC1.O
Barrier: 75.3 ± 0.6 kcal/mol
Reaction energy: 17.1 ± 0.6 kcal/mol

Reactant: CC(P)C1(O)CNC1
Product: CCP.O=C1CNC1
Barrier: 86.1 ± 0.6 kcal/mol
Reaction energy: 12.6 ± 0.6 kcal/mol